Computed reactions, easiest found (gas phase, no zero-point energy; reactants and products apart; closed-shell steps only)

{"reactant": "C=NN(C)C(C)/C(C)=C/C", "reactions_kj_mol": [{"product": "C/C=C(\\C)C(C)C/N=N\\C", "barrier": 199, "reaction_energy": 21, "error": 3, "type": "[3,3] sigmatropic shift"}]}

{"reactant": "CC(=O)C1=CCC1(C)Br", "reactions_kj_mol": [{"product": "C=C/C(C(C)=O)=C(\\C)Br", "barrier": 153, "reaction_energy": -12, "error": 3, "type": "ring opening"}, {"product": "Br.C=C1CC=C1C(C)=O", "barrier": 200, "reaction_energy": 96, "error": 3, "type": "loss of hydrogen bromide"}, {"product": "C=C(Br)CC=C=C(C)O", "barrier": 266, "reaction_energy": 95, "error": 3}, {"product": "CC(=O)[C@]12CC[C@@]1(Br)C2", "barrier": 346, "reaction_energy": 27, "error": 9}]}

{"reactant": "N/C=C(\\F)CN.O=C1N=NP1", "reactions_kj_mol": [{"product": "NC[C@H](F)[C@@H](N)N1N=PC1=O", "barrier": 61, "reaction_energy": -133, "error": 3, "type": "addition"}, {"product": "N=CC(F)(CN)N1NC(=O)P1", "barrier": 69, "reaction_energy": -148, "error": 3, "type": "addition"}, {"product": "N/C=C(\\F)CNC1(O)N=NP1", "barrier": 104, "reaction_energy": -49, "error": 3, "type": "addition"}]}

{"reactant": "C=C1CC[C@H](F)[C@@]1(F)Cl", "reactions_kj_mol": [{"product": "FC1=C(CCl)CCC1F", "barrier": 217, "reaction_energy": -5, "error": 3, "type": "[1,3] shift of a group"}, {"product": "C=C1CCC(Cl)C1(F)F", "barrier": 229, "reaction_energy": -25, "error": 3}, {"product": "C=C1CCC(F)=C1F.Cl", "barrier": 235, "reaction_energy": 71, "error": 3, "type": "loss of hydrogen chloride"}, {"product": "F[C@H]1CC[C@@]2(Cl)C[C@@]12F", "barrier": 257, "reaction_energy": 51, "error": 9}, {"product": "C=C1CC=CC1(F)Cl.F", "barrier": 262, "reaction_energy": 47, "error": 3, "type": "loss of hydrogen fluoride"}, {"product": "F[C@H]1CC[C@]2(F)C[C@]12Cl", "barrier": 296, "reaction_energy": 61, "error": 9}, {"product": "FC[C@]12CC[C@H]1[C@@]2(F)Cl", "barrier": 357, "reaction_energy": 135, "error": 3}, {"product": "C=C1CCC(F)(F)C1Cl", "barrier": 378, "reaction_energy": -31, "error": 3}]}

{"reactant": "C/N=C1/COC=N1", "reactions_kj_mol": [{"product": "CNc1cocn1", "barrier": 300, "reaction_energy": -16, "error": 2, "type": "[1,3] hydrogen shift"}, {"product": "[C-]#[N+]/C(CO)=N\\C", "barrier": 313, "reaction_energy": 98, "error": 2}, {"product": "C[N-]c1coc[nH+]1", "barrier": 358, "reaction_energy": 147, "error": 2, "type": "hydrogen shift"}, {"product": "C=NC1=NCOC1", "barrier": 403, "reaction_energy": 56, "error": 3, "type": "[1,5] hydrogen shift"}]}

{"reactant": "C=C(C)CN(CC)CN", "reactions_kj_mol": [{"product": "C=C(C)C.CC/N=C/N", "barrier": 228, "reaction_energy": 2, "error": 3}, {"product": "CCN1CNC(C)(C)C1", "barrier": 243, "reaction_energy": -59, "error": 3}, {"product": "C=C(C)CN.C=NCC", "barrier": 310, "reaction_energy": 70, "error": 3}, {"product": "CCN1CC(C)(C)C1N", "barrier": 376, "reaction_energy": -25, "error": 3}]}

{"reactant": "ClC1(Cl)CO1.[SiH3]C#CC=S", "reactions_kj_mol": [{"product": "S=CC#C[SiH2]OCC(Cl)Cl", "barrier": 213, "reaction_energy": -278, "error": 3}, {"product": "[SiH3]C(=C=CS)C1OC1(Cl)Cl", "barrier": 225, "reaction_energy": -88, "error": 3, "type": "addition"}, {"product": "[SiH3]C=C=CSC1OC1(Cl)Cl", "barrier": 241, "reaction_energy": -72, "error": 3, "type": "addition"}]}

{"reactant": "C=C(Br)C(=C=N)/C(=C/C)CC", "reactions_kj_mol": [{"product": "C=C(Br)C(C#N)=C(CC)CC", "barrier": 161, "reaction_energy": -101, "error": 3, "type": "[1,5] hydrogen shift"}, {"product": "C=C(Br)C1(/C(=C/C)CC)C=N1", "barrier": 263, "reaction_energy": 79, "error": 3}]}

{"reactant": "N[C@H]1CNC[C@]1(O)CF", "reactions_kj_mol": [{"product": "NC1CNC=C1CF.O", "barrier": 305, "reaction_energy": 49, "error": 3, "type": "loss of water"}, {"product": "NC1CNC/C1=C\\F.O", "barrier": 318, "reaction_energy": 75, "error": 3, "type": "loss of water"}, {"product": "CNCC(N)C(=O)CF", "barrier": 368, "reaction_energy": 38, "error": 3}, {"product": "NCCNCC(=O)CF", "barrier": 373, "reaction_energy": 44, "error": 3}, {"product": "CNCC(O)(C=N)CF", "barrier": 402, "reaction_energy": 55, "error": 3}]}

{"reactant": "CC[C@H]1C=C2CC[C@H]21", "reactions_kj_mol": [{"product": "CC/C=C\\C1=CCC1", "barrier": 116, "reaction_energy": -132, "error": 1, "type": "ring opening"}]}

{"reactant": "COCN(OC)C(C)OSN", "reactions_kj_mol": [{"product": "COCN(OC)C(C)O.N=S", "barrier": 235, "reaction_energy": 129, "error": 9}]}

{"reactant": "CCN1CC(F)C1=O", "reactions_kj_mol": [{"product": "C=CF.CCN=C=O", "barrier": 249, "reaction_energy": 46, "error": 2, "type": "retro-[2+2] cycloaddition"}, {"product": "CCN1C=CC1=O.F", "barrier": 335, "reaction_energy": 111, "error": 2, "type": "loss of hydrogen fluoride"}, {"product": "CCNCC(F)=C=O", "barrier": 352, "reaction_energy": 133, "error": 2}, {"product": "C=C.O=C1NCC1F", "barrier": 366, "reaction_energy": 107, "error": 2, "type": "loss of ethylene"}, {"product": "C=NCC(F)C(C)=O", "barrier": 378, "reaction_energy": 27, "error": 2}, {"product": "CCN1CC(F)=C1O", "barrier": 393, "reaction_energy": 148, "error": 2, "type": "[1,3] hydrogen shift"}]}